Isomers, calculated energies in kJ/mol (gas phase, no zero-point energy; best shapes found; machine-learned potential, ±2 kJ/mol)

| isomer | energy |
|---|---|
| C=CC(=S)C(C)(C)CCl | 0 |
| C=C=C(S)C(C)(C)CCl | 60 |
| CC1=C(C(C)(C)CCl)S1 | 90 |
| CC(C)(CCl)C1=C(S)C1 | 122 |

| isomer | energy |
|---|---|
| CC(=O)COS(=O)(=O)[O-] | 0 |
| C/C(O)=C\OS(=O)(=O)[O-] | 67 |
| O=C1COS(=O)([O-])(O)C1 | 223 |

| isomer | energy |
|---|---|
| CC1=C(CF)C=NC1 | 0 |
| C=C(C)C(C#N)CF | 10 |
| C=C(C)CC(F)C#N | 19 |
| C=C(C)C1(CF)C=N1 | 175 |

| isomer | energy |
|---|---|
| CC1(F)CSSC1 | 0 |
| C[C@]1(F)CS[C@@H]1S | 64 |
| CC(F)(C=S)CS | 86 |

| isomer | energy |
|---|---|
| N=C1[C@H](O)CC[C@H]1S | 0 |
| N#CC(S)CCCO | 21 |
| N=C1SC1CCCO | 90 |

| isomer | energy |
|---|---|
| N=C1CSCC1CO | 0 |
| CSCC(C#N)CO | 9 |
| CSCC1COC1=N | 60 |
| CSCC(=C=N)CO | 111 |

| isomer | energy |
|---|---|
| CC(C#N)B(O)O | 0 |
| CC=C=NB(O)O | 52 |
| CC(=C=N)B(O)O | 90 |
| N=C1CC1B(O)O | 161 |

| isomer | energy |
|---|---|
| C#CCC(C#N)C#N | 0 |
| C=C1CC1(C#N)C#N | 10 |
| C#C/C=N\C=C\C#N | 52 |
| C#C/C=N\C=C/C#N | 57 |
| N#CC1=C=NC=CC1 | 78 |
| C=C=CN=C=CC#N | 91 |
| N#CC1CC#CC1=N | 220 |

| isomer | energy |
|---|---|
| BrCC1=NCOC1 | 0 |
| Br/C=C1\COCN1 | 43 |
| C=N/C(=C/Br)CO | 81 |
| Br[C@H]1[C@@H]2COCN12 | 103 |

| isomer | energy |
|---|---|
| C=C1C[C@H](O)C[C@H]1/C=N/Br | 0 |
| O[C@H]1C=C2CN(Br)C[C@@H]2C1 | 8 |
| C=C(C)C(/C=N/Br)CC=O | 29 |